Addition: 10 computed examples (electronic energies, gas phase; relative to separate molecules; closed-shell steps only; machine-learned potential)

(reaction energy; eV)
C=CC=C.N#CCN=C=N>>C=CC(C)C(=N)/N=C\C#N  -0.79 ± 0.03
CN(C)C.CN=C=N>>C/N=C(/N)CN(C)C  -1.00 ± 0.02
C=P.N#CCN=C=N>>N=C=NC=C=NCP  0.24 ± 0.02
C=CC(=C)C=N.CPC1=C(C)NO1>>C=C(C=N)CCP(C)C1=C(C)NO1  -1.24 ± 0.04
C=C(N)CCCl.SC1=CSC1>>C[C@@](N)(CCCl)[C@@H]1SCC1=S  -1.18 ± 0.03
C1=CCC=C1.C=CCN=C=N>>C=CCN=C=NC1CC=CC1  -0.59 ± 0.03
C=P.CS(=O)C1=CC(=O)NC1=O>>C=POC1NC(=O)C=C1S(C)=O  -0.60 ± 0.04
C#CCN=C=N.C=P>>C#CCN(C#N)CP  -0.95 ± 0.02
C=CO.N=C=NCCO>>CC(O)OCCN=C=N  -1.07 ± 0.03
CN=C=N.[SiH4]>>C/N=C(/N)[SiH3]  -1.03 ± 0.02